Loss of formaldehyde, calculated reaction energy and barrier (gas phase, no zero-point energy; products apart, ions in contact; closed-shell steps only; from a machine-learned potential)

(reaction energy, barrier; eV)
N#CN(N)CCO | C=O.CN(N)C#N | 0.88 ± 0.02 | 4.30 ± 0.02
CN[C@@]1(OC)/C(=C/O)[C@@H]1C | C=O.CNC1=C(CO)C1C | 1.09 ± 0.03 | 2.52 ± 0.03
C#CO/C(COC)=N\C | C#COC(=C)NC.C=O | 0.62 ± 0.03 | 2.41 ± 0.03
CCC(COCO)SN | C=O.CCC(CO)SN | 0.76 ± 0.03 | 2.05 ± 0.03
C=C1OCOC1(C)C | C=O.CC1(C)CC1=O | 1.75 ± 0.02 | 2.52 ± 0.01
CCC[SiH2]C(=C=N)CO | C=O.CCC[SiH2]C#CN | 1.15 ± 0.03 | 1.81 ± 0.03
O=c1cc(CO)cc[nH]1 | C=O.O=c1cccc[nH]1 | 0.88 ± 0.03 | 4.07 ± 0.09
CC(C)=NC(O)(F)CO | C=O.CC(C)/N=C(/O)F | 0.79 ± 0.03 | 2.63 ± 0.03
NN=C=C=C(Br)C#CCO | C#CC(Br)=C=C=NN.C=O | 0.89 ± 0.03 | 3.68 ± 0.03
COC/[NH+]=C(/C)SC | C/[NH+]=C(/C)SC.C=O | 0.24 ± 0.02 | 4.55 ± 0.03
CNCNN(C)CCO | C=O.CNCNN(C)C | 0.94 ± 0.03 | 3.61 ± 0.03
C=NN=C=C(SC)C(C)OC | C=N/N=C/C(=C/C)SC.C=O | -0.11 ± 0.03 | 1.86 ± 0.03